Lowest calculated barriers found (gas phase, no zero-point energy; reactants and products apart; closed-shell steps only)

Start: CN(Cc1ccc(C#N)cc1)N=O

| product | reaction energy (kcal/mol) | barrier (kcal/mol) | kind |
|---|---|---|---|
| C/N=C/c1ccc(C#N)cc1.N=O | +27.6 ± 2.2 | 56.0 ± 0.9 |  |
| C=C1C=CC(C#N)=CC1O/N=N/C | +36.5 ± 0.9 | 65.4 ± 0.9 | [3,3] sigmatropic shift |
| C=C1C=CC(C#N)=CC1.C=NN=O | +62.2 ± 0.9 | 83.7 ± 0.9 |  |

Start: CCC(Cl)=C=C(C)C

| product | reaction energy (kcal/mol) | barrier (kcal/mol) | kind |
|---|---|---|---|
| C=C(C)C#CCC.Cl | +16.4 ± 0.6 | 46.5 ± 0.6 | loss of hydrogen chloride |
| CC=C=C=C(C)C.Cl | +24.0 ± 0.6 | 55.6 ± 0.6 | loss of hydrogen chloride |
| CC(C)=CC1(Cl)CC1 | -2.8 ± 0.6 | 58.2 ± 2.1 |  |
| CCC1=C(Cl)C1(C)C | +19.5 ± 0.6 | 59.6 ± 2.1 |  |
| C=C.CC(C)C#CCl | +37.3 ± 0.6 | 64.8 ± 0.6 | loss of ethylene |
| C/C=C(\Cl)C=C(C)C | -13.7 ± 0.6 | 65.2 ± 0.6 | [1,3] hydrogen shift |

Start: C=C=C1CCN1.CCC1=CCC1

| product | reaction energy (kcal/mol) | barrier (kcal/mol) | kind |
|---|---|---|---|
| C=C(C1=NCC1)C1(CC)CCC1 | -51.1 ± 0.8 | 22.7 ± 0.8 | addition |
| C#C[C@]1([C@@H]2CC[C@H]2CC)CCN1 | -28.4 ± 0.8 | 31.3 ± 0.8 | addition |
| CCC1(C/C=C2/CCN2)C=CC1 | -39.0 ± 0.8 | 32.2 ± 0.9 | addition |

Start: C=CC(=O)NNC

| product | reaction energy (kcal/mol) | barrier (kcal/mol) | kind |
|---|---|---|---|
| C=C/C(O)=N\NC | +11.2 ± 0.5 | 46.4 ± 0.5 | [1,3] hydrogen shift |
| C=CC(=N)O.C=N | +7.0 ± 0.5 | 56.6 ± 0.5 |  |
| CNNC1=CCO1 | +41.1 ± 0.5 | 62.7 ± 0.5 | ring closure (ring of 4) |
| CC1C(=O)NN1C | +5.0 ± 0.5 | 89.7 ± 0.6 |  |